Isomers by computed energy, kJ/mol (gas phase, no zero-point energy; best shapes found; from a machine-learned potential)

OCC(CCl)C(F)F  0
OCCC(Cl)C(F)F  3 ± 2
OC[C@H](F)[C@@H](F)CCl  34 ± 2

COC(Cl)/C=C\C=N  0
CO[C@H](Cl)[C@@H]1C=CN1  70 ± 2
CO/C=C\C=C/NCl  117 ± 2

CC1=C[C@]2(C)C[C@@H]2CC1=O  0
CC1=CCC2(CO2)C(C)=C1  78 ± 2
CC1=CC(C)=C2CC1CO2  199 ± 2
CC1=C[C@H](C)[C@]23CO[C@]12C3  205 ± 2
CC1=C2OC[C@H]3[C@@H]2[C@@]3(C)C1  212 ± 2
CC1=C[C@H](C)[C@H]2C=[O+][C-]1C2  307 ± 9

C/C(=C/N)SC(C)ON  0
CC(=S)[C@H](N)[C@@H](C)ON  8 ± 3
C[C@H](C=N)S[C@H](C)ON  12 ± 3
C/C(=C/N)SC(C)[NH2+][O-]  57 ± 3

C=C1[C@H](C#N)CCC[C@@]1(O)F  0
C=C1[C@H]2CCC[C@]1(F)OC2=N  19 ± 3
C=C(C(=O)F)C(C#N)CCC  23 ± 3
C[C@]12O[C@@]1(F)CCC[C@H]2C#N  48 ± 3
C=C1[C@](O)(F)CCC[C@]12C=N2  175 ± 3
C=CCC(O)(F)C(=C)C=C=N  187 ± 3
C#CC(O)(F)CCCC=C=N  278 ± 3

C=C/C=C/CCCl  0
C=C/C=C\CCCl  4 ± 2
C=CC[C@H]1C[C@@H]1Cl  52 ± 2